Computed activation energies (gas phase, no zero-point energy; closed-shell steps only; ±0.7 kcal/mol)

Reactions of C=C1OCSC(C)C1=O

| product | barrier (kcal/mol) | kind |
|---|---|---|
| CC1SCOC2=C1OC2 | 59.1 | ring closure (ring of 4) |
| C=C(OC=S)/C(O)=C\C | 61.4 |  |
| C=C(OC=S)/C(O)=C/C | 62.0 |  |